Calculated reaction energies (electronic energies, gas phase; reactants and products apart; closed-shell steps only; from a machine-learned potential)

**C=C=C1CC=C(C)C(=S)C1**
  C=C1S[C@@]23C[C@@]12CC=C3C   energy change 0.49 ± 0.03 eV
  C=CC1=CC=C(C)C(=S)C1   energy change -0.90 ± 0.03 eV  ([1,3] hydrogen shift)
  C=C1[C@@]23CC(=S)[C@]1(C)[C@H]2C3   energy change 2.25 ± 0.03 eV
**CC#CC1CCC=C1C**
  C/C=C1\[C@@H]2CC=C[C@]12C   energy change 0.31 ± 0.02 eV
  C=C=C1[C@@H]2CCC[C@]12C   energy change 0.73 ± 0.02 eV
**C/C=C/C=C=O.CSCC=S**
  CSC[C@@H]1S[C@@H](C)C=CC1=O   energy change -1.94 ± 0.03 eV  ([4+2] cycloaddition)
  C=CC(C=C=O)SCCSC   energy change -0.66 ± 0.03 eV  (addition)
**CB/N=C/NCF**
  CBN/C=N/CF   energy change -0.31 ± 0.02 eV  ([1,3] hydrogen shift)
**CC(Br)(C=O)ON**
  Br.C=C(C=O)ON   energy change 0.87 ± 0.02 eV  (loss of hydrogen bromide)
  CC(=O)Br.N.[C-]#[O+]   energy change -1.74 ± 0.02 eV
  Br.CC(=C=O)ON   energy change 1.35 ± 0.02 eV  (loss of hydrogen bromide)
  C[C@@]1(Br)ON[C@H]1O   energy change 0.31 ± 0.02 eV
  NOC(C=O)CBr   energy change 0.24 ± 0.02 eV
**CBOC.N#CC1CP1O**
  COB(C)/N=C/C1CP1O   energy change -1.30 ± 0.03 eV  (addition)
  COB/N=C(\C)C1CP1O   energy change -1.06 ± 0.03 eV
  COB(C)CC(C#N)PO   energy change -1.15 ± 0.03 eV